Easiest reactions found, calculated (gas phase, electronic energies; products apart; closed-shell steps only; from a machine-learned potential)

Reactions of CCC/C(=C/Br)CC
* C=C.C=C(CC)CBr, ΔE 1.11 ± 0.02 eV; Ea = 2.64 ± 0.03 eV
* CC[C@]1(CBr)C[C@@H]1C, ΔE 0.19 ± 0.02 eV; Ea = 3.36 ± 0.09 eV

Reactions of CC1=C2SC=C2[SiH](O)O1
* CC1=C=C(C=S)[SiH](O)O1, ΔE 1.55 ± 0.09 eV; Ea = 1.93 ± 0.09 eV
* CC(=O)C1=C2[C@H](S1)[Si@H]2O, ΔE 2.51 ± 0.03 eV; Ea = 2.93 ± 0.03 eV
* C=C1O[SiH](O)C2=C1SC2, ΔE -0.32 ± 0.03 eV; Ea = 3.29 ± 0.03 eV
* CC1O[Si](O)=C2[CH-][S+]=C21, ΔE 2.23 ± 0.09 eV; Ea = 3.55 ± 0.03 eV

Reactions of C=CC=C=C(C)Cl
* C/C(Cl)=C1\C=CC1, ΔE -0.20 ± 0.02 eV; Ea = 1.61 ± 0.02 eV
* CC#C/C=C\CCl, ΔE -0.09 ± 0.02 eV; Ea = 1.88 ± 0.02 eV
* C=C=CC#CC.Cl, ΔE 1.26 ± 0.02 eV; Ea = 2.57 ± 0.09 eV
* C/C=C\C1=C(Cl)C1, ΔE 0.83 ± 0.02 eV; Ea = 2.70 ± 0.03 eV
* C=C/C=C\C(=C)Cl, ΔE -0.50 ± 0.02 eV; Ea = 2.96 ± 0.02 eV
* C#C.C#CC(C)Cl, ΔE 1.97 ± 0.02 eV; Ea = 3.34 ± 0.02 eV
* CC/C=C\C#CCl, ΔE 0.35 ± 0.02 eV; Ea = 3.70 ± 0.02 eV